Computed barriers and reaction energies (electronic energies, gas phase; reactants and products apart)

Br[C@@H]1O[C@@H:4]1C#[N:3].CC(=O)S[CH:1]=[O:2] → CC(=O)S[C@@H:1]([OH:2])[N:3]=C=[C:4]1O[C@H]1Br (addition): broken C4-H5; formed C1-N3, O2-H5; activation energy 48.8 ± 0.8 kcal/mol, ΔE = 30.4 ± 0.9 kcal/mol

Br[C@H]1O[C@H:4]1C#[N:3].C[C:1](SC=O)=[O:2] → C[C@:1](SC=O)([OH:2])[N:3]=C=[C:4]1O[C@@H]1Br (addition): broken C4-H5; formed C1-N3, O2-H5; activation energy 51.2 ± 0.8 kcal/mol, ΔE = 34.7 ± 0.8 kcal/mol

CC(=O)S[CH:1]=[O:2].N#C[C@@H]1O[C@@H:3]1Br → CC(=O)S[C@@H:1]([OH:2])[C@:3]1(Br)O[C@H]1C#N (addition): broken C3-H4; formed C1-C3, O2-H4; activation energy 67.9 ± 0.8 kcal/mol, ΔE = -16.9 ± 0.8 kcal/mol

C=C1CCCC[CH:1]1[C:2](=O)[Br:3] → C=C1CCCC[C:1]1=[C:2]=O.[BrH:3] (loss of hydrogen bromide): broken C1-H4, C2-Br3; formed Br3-H4; activation energy 38.6 ± 0.7 kcal/mol, ΔE = 28.7 ± 0.7 kcal/mol

O=C(Br)C1C[CH2:4][CH2:3][CH2:2]C1=[CH2:1] → O=C(Br)C(C[CH:4]=[CH2:3])C([CH3:1])=[CH2:2] (rearrangement): broken C2-C3, C4-H5; formed C1-H5; activation energy 69.2 ± 0.7 kcal/mol, ΔE = 20.9 ± 0.7 kcal/mol

Br[C:3](C1CCC[CH2:2]C1=[CH2:1])=[O:4] → Br[C@@H:3]1[C@H]2CCC[CH:2]=C2[CH2:1][O:4]1 (rearrangement): broken C2-H5; formed C1-O4, C3-H5; activation energy 79.9 ± 2.1 kcal/mol, ΔE = 9.9 ± 0.7 kcal/mol

C=C1CCCC[CH:1]1C(Br)=[O:2] → C=C1CCCC/[C:1]1=C(/Br)[OH:2] ([1,3] hydrogen shift): broken C1-H3; formed O2-H3; activation energy 80.3 ± 0.7 kcal/mol, ΔE = 17.9 ± 0.7 kcal/mol

C=C1CCCC[CH:1]1C(Br)=[O:2] → C=C1CCCC/[C:1]1=C(\Br)[OH:2] ([1,3] hydrogen shift): broken C1-H3; formed O2-H3; activation energy 80.9 ± 0.7 kcal/mol, ΔE = 18.2 ± 0.7 kcal/mol